Computed reactions, easiest found (electronic energies, gas phase; reactants and products apart; closed-shell steps only)

{
  "reactant": "C=C1C(C)CN1CN",
  "reactions_kj_mol": [
    {
      "product": "C=N.CC1=NCC1C",
      "barrier": 198,
      "reaction_energy": 74,
      "error": 2
    },
    {
      "product": "C=C1NCC1C.C=N",
      "barrier": 270,
      "reaction_energy": 98,
      "error": 2
    },
    {
      "product": "C[C@]12C[C@H]1N(CN)C2",
      "barrier": 347,
      "reaction_energy": 68,
      "error": 2
    }
  ]
}

{
  "reactant": "C/C=C/C(O)C(C)=C=C=O",
  "reactions_kj_mol": [
    {
      "product": "C/C=C/[C@H]1O[C@@]1(C)C=C=O",
      "barrier": 158,
      "reaction_energy": -16,
      "error": 2
    },
    {
      "product": "C[C@H]1OC#C[C@@]2(C)[C@@H]1[C@@H]2O",
      "barrier": 257,
      "reaction_energy": 244,
      "error": 2
    },
    {
      "product": "CC#CC=O.CC=C=CO",
      "barrier": 294,
      "reaction_energy": 168,
      "error": 2
    },
    {
      "product": "C/C=C/C1OC(=O)C=C1C",
      "barrier": 310,
      "reaction_energy": -203,
      "error": 2
    },
    {
      "product": "C=C(C#CO)C(O)/C=C/C",
      "barrier": 334,
      "reaction_energy": 83,
      "error": 2,
      "type": "[1,5] hydrogen shift"
    }
  ]
}

{
  "reactant": "CNCC#COC(C)(C)C",
  "reactions_kj_mol": [
    {
      "product": "C=C(C)C.CNCC=C=O",
      "barrier": 141,
      "reaction_energy": -40,
      "error": 3
    },
    {
      "product": "C=C=COC(C)(C)C.C=N",
      "barrier": 193,
      "reaction_energy": 55,
      "error": 3
    },
    {
      "product": "C#COC(C)(C)C.C=NC",
      "barrier": 318,
      "reaction_energy": 85,
      "error": 3
    },
    {
      "product": "CNC/C(C)=[C-]/[O+]=C(C)C",
      "barrier": 366,
      "reaction_energy": 153,
      "error": 3,
      "type": "[1,4] shift of a group"
    }
  ]
}

{
  "reactant": "CNNC(C)C",
  "reactions_kj_mol": [
    {
      "product": "CC(C)=N.CN",
      "barrier": 283,
      "reaction_energy": -44,
      "error": 9,
      "type": "loss of methylamine"
    },
    {
      "product": "C=N.CC(C)N",
      "barrier": 291,
      "reaction_energy": -18,
      "error": 2
    },
    {
      "product": "C=CC.CNN",
      "barrier": 307,
      "reaction_energy": 92,
      "error": 2,
      "type": "loss of propene"
    },
    {
      "product": "C.C/C=N/NC",
      "barrier": 368,
      "reaction_energy": 37,
      "error": 9,
      "type": "loss of methane"
    }
  ]
}

{
  "reactant": "CCCC=C=NCC1CN1C",
  "reactions_kj_mol": [
    {
      "product": "[CH2-]/[N+](C)=C\\CN=C=CCCC",
      "barrier": 211,
      "reaction_energy": 83,
      "error": 3,
      "type": "ring opening"
    },
    {
      "product": "CCCC=C=NCC1[CH-][NH+]1C",
      "barrier": 283,
      "reaction_energy": 218,
      "error": 3,
      "type": "[1,2] hydrogen shift"
    },
    {
      "product": "CCCC=C=NC[C-]1C[NH+]1C",
      "barrier": 302,
      "reaction_energy": 187,
      "error": 3,
      "type": "[1,2] hydrogen shift"
    },
    {
      "product": "CCCCC1=NC[C@H]2[C@@H]1N2C",
      "barrier": 330,
      "reaction_energy": -121,
      "error": 3
    }
  ]
}

{
  "reactant": "CC(C)(F)PF.CCC(=S)CO",
  "reactions_kj_mol": [
    {
      "product": "CCC(CO)SP(F)C(C)(C)F",
      "barrier": 106,
      "reaction_energy": -158,
      "error": 4,
      "type": "addition"
    }
  ]
}

{
  "reactant": "CSC1CC1(N)N",
  "reactions_kj_mol": [
    {
      "product": "CSCCC(=N)N",
      "barrier": 155,
      "reaction_energy": -92,
      "error": 2
    },
    {
      "product": "CSC1CC1=N.N",
      "barrier": 247,
      "reaction_energy": 107,
      "error": 2,
      "type": "loss of ammonia"
    },
    {
      "product": "CS[C-]1CC1(N)[NH3+]",
      "barrier": 285,
      "reaction_energy": 253,
      "error": 2,
      "type": "[1,3] hydrogen shift"
    },
    {
      "product": "CN[C@]1(N)C[C@@H]1S",
      "barrier": 303,
      "reaction_energy": 24,
      "error": 2
    },
    {
      "product": "CC(N)(N)C1CS1",
      "barrier": 330,
      "reaction_energy": -59,
      "error": 3
    }
  ]
}

{
  "reactant": "CC(C)(P)C1(N)CCCO1",
  "reactions_kj_mol": [
    {
      "product": "CC(C)(P)C(=N)CCCO",
      "barrier": 221,
      "reaction_energy": 41,
      "error": 3
    },
    {
      "product": "CC(C)=C(N)CCCOP",
      "barrier": 264,
      "reaction_energy": 27,
      "error": 3
    },
    {
      "product": "CC(C)(P)C1=CCCO1.N",
      "barrier": 294,
      "reaction_energy": 70,
      "error": 3,
      "type": "loss of ammonia"
    },
    {
      "product": "CC(C)(P)C(=O)CCCN",
      "barrier": 300,
      "reaction_energy": 10,
      "error": 3
    },
    {
      "product": "CC1(C)PCCCC1(N)O",
      "barrier": 335,
      "reaction_energy": -55,
      "error": 9
    },
    {
      "product": "CCCOC(=N)C(C)(C)P",
      "barrier": 369,
      "reaction_energy": 18,
      "error": 3
    },
    {
      "product": "C.CC(=P)C1(N)CCCO1",
      "barrier": 371,
      "reaction_energy": 79,
      "error": 9,
      "type": "loss of methane"
    }
  ]
}

{
  "reactant": "COC(/C=C\\O)CN",
  "reactions_kj_mol": [
    {
      "product": "CO.NC/C=C/C=O",
      "barrier": 145,
      "reaction_energy": 54,
      "error": 2,
      "type": "loss of methanol"
    },
    {
      "product": "CO.NC/C=C\\C=O",
      "barrier": 153,
      "reaction_energy": 66,
      "error": 2,
      "type": "loss of methanol"
    },
    {
      "product": "C=N.CO/C=C/CO",
      "barrier": 275,
      "reaction_energy": 125,
      "error": 2
    },
    {
      "product": "CO.NCC=C=CO",
      "barrier": 337,
      "reaction_energy": 158,
      "error": 2,
      "type": "loss of methanol"
    }
  ]
}

{
  "reactant": "C=C=C1CC=C1OC",
  "reactions_kj_mol": [
    {
      "product": "C=C=C=C(C=C)OC",
      "barrier": 154,
      "reaction_energy": -8,
      "error": 1,
      "type": "ring opening"
    },
    {
      "product": "C=CC1=C(OC)C=C1",
      "barrier": 328,
      "reaction_energy": 71,
      "error": 1,
      "type": "[1,5] hydrogen shift"
    },
    {
      "product": "C=C=C1CCC12CO2",
      "barrier": 357,
      "reaction_energy": 16,
      "error": 9
    }
  ]
}

{
  "reactant": "CC#CC1=NC1.N=NOC(=N)N",
  "reactions_kj_mol": [
    {
      "product": "CC#CC1(NC(N)=O)CN1.N#N",
      "barrier": 47,
      "reaction_energy": -486,
      "error": 4
    }
  ]
}

{
  "reactant": "CC(=N)O[C@H]1CC[C@H]1N",
  "reactions_kj_mol": [
    {
      "product": "CC(=N)N[C@@H]1CC[C@@H]1O",
      "barrier": 223,
      "reaction_energy": -6,
      "error": 3
    },
    {
      "product": "CC#N.N[C@@H]1CC[C@@H]1O",
      "barrier": 267,
      "reaction_energy": 42,
      "error": 3
    },
    {
      "product": "C=C(N)O[C@H]1CC[C@H]1N",
      "barrier": 301,
      "reaction_energy": 53,
      "error": 3,
      "type": "[1,3] hydrogen shift"
    },
    {
      "product": "CC(=N)OC1C=CC1.N",
      "barrier": 316,
      "reaction_energy": 90,
      "error": 3,
      "type": "loss of ammonia"
    },
    {
      "product": "CC(=N)[OH+][CH-]CCC=N",
      "barrier": 374,
      "reaction_energy": 307,
      "error": 3
    },
    {
      "product": "CC(=N)OCCCC=N",
      "barrier": 385,
      "reaction_energy": -24,
      "error": 3
    },
    {
      "product": "CCC(C=N)OC(C)=N",
      "barrier": 394,
      "reaction_energy": -29,
      "error": 3
    }
  ]
}